Computed reactions, easiest found (gas phase, electronic energies; relative to separate molecules; products apart, ions in contact; closed-shell steps only)

Reactions of CN(C)CF.O=[O+][O-]
  CN(CF)COOO   reaction energy -49 ± 1 kcal/mol, barrier 14 ± 2 kcal/mol
  C[N+](C)=CF.[O-]OO   reaction energy 17 ± 2 kcal/mol, barrier 24 ± 2 kcal/mol

* * *

Reactions of CF.O=COO
  COC(F)OO   reaction energy -2 ± 1 kcal/mol, barrier 71 ± 1 kcal/mol
  COO.O=CF   reaction energy 4 ± 1 kcal/mol, barrier 76 ± 1 kcal/mol

* * *

Reactions of C#CCCF.Oc1ccccc1
  O=C1C=CC=CC1/C=C/CCF   reaction energy -17 ± 1 kcal/mol, barrier 37 ± 1 kcal/mol
  OC1=C[C@H]2C=C[C@@H]1C(CCF)=C2   reaction energy -5 ± 1 kcal/mol, barrier 42 ± 1 kcal/mol
  OC1=CCC=CC1C#CCCF   reaction energy 9 ± 1 kcal/mol, barrier 60 ± 1 kcal/mol
  OC1(C#CCCF)C=CCC=C1   reaction energy 14 ± 1 kcal/mol, barrier 61 ± 1 kcal/mol
  C#CC[C@H](F)[C@H]1C=CCC(O)=C1   reaction energy 6 ± 1 kcal/mol, barrier 81 ± 1 kcal/mol
  C#CC[C@H](F)[C@@H]1C=C[C@@H](O)C=C1   reaction energy 12 ± 1 kcal/mol, barrier 85 ± 1 kcal/mol
  C=C(CCF)C1C=C=CC=C1O   reaction energy 38 ± 1 kcal/mol, barrier 99 ± 1 kcal/mol